Easiest reactions found, calculated (gas phase, electronic energies; reactants and products apart; closed-shell steps only; machine-learned potential)

reaction, barrier, reaction energy (kJ/mol)
CC1=C(C)ON1.O=C=C1CC1 -> C[C@]12NO[C@@]1(C)C1(CC1)C2=O | 66 ± 3 | -167 ± 3
CC1=C(C)ON1.O=C=C1CC1 -> C=C1ONC1(C)OC=C1CC1 | 201 ± 3 | -43 ± 3
CP(C)CCCC#N -> C=C=N.C=CP(C)C | 289 ± 3 | 214 ± 2
CP(C)CCCC#N -> CP(C)C1CC[C]N1 | 367 ± 2 | 168 ± 2
CP(C)CCCC#N -> CP(C)CCC=C=N | 393 ± 2 | 116 ± 2
CP(C)CCCC#N -> C=PC.CCCC#N | 404 ± 2 | 123 ± 2
CP(C)CCCC#N -> CP(C)C1CCC1=N | 424 ± 2 | 85 ± 2
CP(C)CCCC#N -> [C-]#[N+]C(C)CP(C)C | 442 ± 2 | 89 ± 2
N=CB1CCC(O)C1 -> C=CCCB(O)C=N | 95 ± 2 | -110 ± 2
N=CB1CCC(O)C1 -> C#[N+][BH-]1CCC(O)C1 | 207 ± 2 | 20 ± 2
N=CB1CCC(O)C1 -> N=CB1C=CCC1.O | 213 ± 2 | 28 ± 2
N=CB1CCC(O)C1 -> CCB(C=N)CC=O | 364 ± 2 | 21 ± 2
C#C/C(S)=C\O.CC(=S)OC#N -> C#CC(=S)[C@H](O)[C@@](C)(S)OC#N | 90 ± 4 | -53 ± 4
C#C/C(S)=C\O.CC(=S)OC#N -> C[C@]1(OC#N)C=C=C(S)[C@H](O)S1 | 101 ± 4 | -43 ± 4
C#C/C(S)=C\O.CC(=S)OC#N -> C[C@]1(OC#N)SC=C=C(S)[C@H]1O | 105 ± 4 | -50 ± 4
C#C/C(S)=C\O.CC(=S)OC#N -> C#CC(S)(C=O)C(=N)OC(C)=S | 123 ± 4 | -90 ± 4
C#C/C(S)=C\O.CC(=S)OC#N -> CC(=S)OC1=NC(O)C(S)=C=C1 | 131 ± 4 | -31 ± 4
C#C/C(S)=C\O.CC(=S)OC#N -> CC(=S)OC1=NC=C=C(S)C1O | 152 ± 4 | -18 ± 4
CSC(O)NO.O=C1CC=C1Cl -> CS[C@H](O)NO[C@@H]1CC(=O)[C@H]1Cl | 196 ± 4 | -75 ± 4
CSC(O)NO.O=C1CC=C1Cl -> CSC(O)NOC(=O)C/C=C/Cl | 200 ± 4 | -156 ± 4
CSC(O)NO.O=C1CC=C1Cl -> CS[C@H](O)NO[C@]1(Cl)CCC1=O | 252 ± 4 | -96 ± 4
CSC(O)NO.O=C1CC=C1Cl -> CS[C@H](NO)O[C@@]1(Cl)CCC1=O | 252 ± 4 | -77 ± 4
C#CCCC(=C)C -> C=C1C=C(C)CC1 | 324 ± 1 | -150 ± 1
C#CCCC(=C)C -> CC1(C)C=C=CC1 | 327 ± 8 | 129 ± 8